Isomers, calculated energies in kcal/mol (electronic energies, gas phase; best shapes found; ±0.6 kcal/mol)

isomer,energy
C=C/C(N)=C(\C)C(C)=N,0
C=CC(=N)/C(C)=C(/C)N,2
CC(=N)[C@@]1(C)C(=N)[C@H]1C,25

---

isomer,energy
CCC1NCC(=O)P1,0
CC/C=N/CC(=O)P,12
CC/C=[NH+]/CC([O-])=P,40

---

isomer,energy
Cl[C@@H](Br)C1=NOC[C@@H]1Br,0
C=C(Br)/C(=N\O)C(Cl)Br,14
C/C(Br)=C(\N=O)C(Cl)Br,23

---

isomer,energy
ClC1=CCCO[PH](Br)=C1,0
ClC1=CPOCCC1Br,0
ClC1=CCCOPC1Br,2
C=C/C=C(/Cl)C(Br)PO,4
OCC/C=C(/Cl)C(=P)Br,28